Isomers by computed energy, kcal/mol (gas phase, no zero-point energy; best shapes found; ±0.6 kcal/mol)

| isomer | energy |
|---|---|
| CC(F)(Cl)C(=O)/C=C/N | 0.0 |
| COC(/C=C/N)=C(/F)Cl | 34.3 |
| COC1=C[C@@H](N)[C@]1(F)Cl | 34.8 |
| CO/C(CC=N)=C(/F)Cl | 38.5 |
| COC(/[C-]=C/[NH3+])=C(/F)Cl | 100.5 |

| isomer | energy |
|---|---|
| CC1=CCC(C)=N1 | 0.0 |
| C#CN(C)C(=C)C | 51.2 |
| CC1=[N+](C)[C-]=CC1 | 59.2 |
| C=C(C)C1=CN1C | 79.4 |